Ring closure (ring of 5), calculated barrier and reaction energy (electronic energies, gas phase; ±2 kJ/mol)

(barrier, reaction energy; kJ/mol)
- C=C=C(C=C=N)ON → C=C1N[C]C=C1ON: 130, -35
- C=CC(=[NH2+])C(=O)[S-] → NC1=CCOC1=S: 65, -85
- C=C(C)C(CC(C)(C)C)C(=O)[O-] → C[C-]1COC(=O)C1CC(C)(C)C: 199, +180
- CC#CC(C)C(=O)[O-] → CC1=[C-]C(C)C(=O)O1: 97, +77
- C#CC(C)C(=O)[O-] → CC1[C-]=COC1=O: 108, +84
- O=C([O-])CCB(O)O → O=C1CC[B-](O)(O)O1: 49, -13